Lowest calculated barriers found (electronic energies, gas phase; reactants and products apart; closed-shell steps only)

reactant: C[C@@H]1/C(=N/CN)[C@@H]1O
product: CC([C]NCN)C=O
barrier: 47 ± 2 kcal/mol
reaction energy: 3 ± 1 kcal/mol

reactant: C[C@@H]1/C(=N/CN)[C@@H]1O
product: C=N.C[C@@H]1C(=N)[C@@H]1O
barrier: 64 ± 1 kcal/mol
reaction energy: 23 ± 1 kcal/mol

reactant: NPC1CC1.OC(F)C=S
product: NP(C1CC1)[C@@H](S)[C@H](O)F
barrier: 35 ± 1 kcal/mol
reaction energy: -31 ± 1 kcal/mol

reactant: NPC1CC1.OC(F)C=S
product: OC(F)CSNPC1CC1
barrier: 41 ± 1 kcal/mol
reaction energy: -16 ± 1 kcal/mol

reactant: CO[C@@H]1NSN([C@@H](N)OC)N1
product: CO/C=N/SN(N)C(N)OC
barrier: 56 ± 1 kcal/mol
reaction energy: 0 ± 1 kcal/mol

reactant: CO[C@@H]1NSN([C@@H](N)OC)N1
product: CO/C(N)=N/SNC(N)OC
barrier: 67 ± 2 kcal/mol
reaction energy: -37 ± 1 kcal/mol

reactant: CO[C@@H]1NSN([C@@H](N)OC)N1
product: CO.COC1NSN(C=N)N1
barrier: 68 ± 1 kcal/mol
reaction energy: 14 ± 1 kcal/mol

reactant: C/C=C(/C)C(=N)P
product: C=C/C(C)=C(\N)P
barrier: 30 ± 1 kcal/mol
reaction energy: 1 ± 1 kcal/mol

reactant: C/C=C(/C)C(=N)P
product: CCC1(C)PC1=N
barrier: 52 ± 2 kcal/mol
reaction energy: 6 ± 1 kcal/mol

reactant: C/C=C(/C)C(=N)P
product: C/C=C(/C)C#N.P
barrier: 55 ± 1 kcal/mol
reaction energy: 2 ± 1 kcal/mol

reactant: C/C=C(/C)C(=N)P
product: C/C=C(/C)C1NP1
barrier: 58 ± 2 kcal/mol
reaction energy: 4 ± 1 kcal/mol

reactant: C/C=C(/C)C(=N)P
product: C=CC(C)=C=N.P
barrier: 62 ± 1 kcal/mol
reaction energy: 29 ± 1 kcal/mol

reactant: C/C=C(/C)C(=N)P
product: C/C=C(/C)C(N)=P
barrier: 72 ± 1 kcal/mol
reaction energy: -5 ± 1 kcal/mol

reactant: O=C1CN2CN(CO1)C2
product: C=NC[N+](=C)CC(=O)[O-]
barrier: 37 ± 1 kcal/mol
reaction energy: 9 ± 1 kcal/mol

reactant: O=C1CN2CN(CO1)C2
product: C=NCOC(=O)CN=C
barrier: 47 ± 1 kcal/mol
reaction energy: -10 ± 1 kcal/mol

reactant: O=C1CN2CN(CO1)C2
product: C=C(O)OCN1C=NC1
barrier: 71 ± 1 kcal/mol
reaction energy: 14 ± 1 kcal/mol

reactant: O=C1CN2CN(CO1)C2
product: O=CCN1CN(C=O)C1
barrier: 72 ± 1 kcal/mol
reaction energy: -2 ± 1 kcal/mol

reactant: CNC1(F)CCO1
product: C/N=C1\CCO1.F
barrier: 38 ± 1 kcal/mol
reaction energy: 12 ± 1 kcal/mol

reactant: CNC1(F)CCO1
product: C=C(F)NC.C=O
barrier: 44 ± 1 kcal/mol
reaction energy: 20 ± 1 kcal/mol

reactant: CNC1(F)CCO1
product: C=C.CNC(=O)F
barrier: 50 ± 1 kcal/mol
reaction energy: -11 ± 1 kcal/mol

reactant: [BH3-]N(C#[O+])CCO
product: BN(C=O)CCO
barrier: 12 ± 1 kcal/mol
reaction energy: -34 ± 1 kcal/mol

reactant: [BH3-]N(C#[O+])CCO
product: BN1CCOC1=O.[H][H]
barrier: 32 ± 1 kcal/mol
reaction energy: -23 ± 1 kcal/mol

reactant: [BH3-]N(C#[O+])CCO
product: BN=C=O.C=CO.[H][H]
barrier: 48 ± 1 kcal/mol
reaction energy: 10 ± 1 kcal/mol

reactant: [BH3-]N(C#[O+])CCO
product: BN=C=O.CCO
barrier: 59 ± 1 kcal/mol
reaction energy: -23 ± 1 kcal/mol

reactant: [BH3-]N(C#[O+])CCO
product: [BH3-]/[N+](C=O)=C\CO
barrier: 73 ± 1 kcal/mol
reaction energy: 5 ± 1 kcal/mol

reactant: CNC1=C(C)CC(C)O1
product: C=CCC(C)C(=O)NC
barrier: 64 ± 1 kcal/mol
reaction energy: -12 ± 1 kcal/mol

reactant: CNC1=C(C)CC(C)O1
product: C/N=C1\O[C@@H](C)C[C@H]1C
barrier: 66 ± 1 kcal/mol
reaction energy: -12 ± 1 kcal/mol

reactant: CNC1=C(C)CC(C)O1
product: CN=C=C(C)CC(C)O
barrier: 66 ± 1 kcal/mol
reaction energy: 20 ± 1 kcal/mol